Lowest calculated barriers found (electronic energies, gas phase; relative to separate molecules; closed-shell steps only)

**CSC(=O)CC1CO1.[CH2-][S+](C)C**
→ [CH2-][S+](C)CCC(O)CC(=O)SC: Ea = 2.56 ± 0.10 eV, energy change -1.75 ± 0.04 eV